Calculated reactions (gas phase, no zero-point energy; relative to separate molecules; closed-shell steps only)

reactant: CCCN1CC=C([SiH3])C1
product: CCCN1C=CC([SiH3])C1
barrier: 68.2 ± 0.7 kcal/mol

reactant: CCCN1CC=C([SiH3])C1
product: CCC[NH+]1CC=C([SiH2-])C1
barrier: 74.6 ± 0.6 kcal/mol

reactant: C=NC/C(N)=N/C
product: C/N=C1/CNCN1
barrier: 49.5 ± 0.5 kcal/mol

reactant: C=NC/C(N)=N/C
product: CN1CN=CC1N
barrier: 52.2 ± 0.5 kcal/mol

reactant: C=NC/C(N)=N/C
product: C#N.C=C(N)NC
barrier: 52.5 ± 0.5 kcal/mol

reactant: C=NC/C(N)=N/C
product: C=NC.CN=C=N
barrier: 71.0 ± 0.5 kcal/mol

reactant: C=NC/C(N)=N/C
product: C=N/C=C(\[NH3+])[N-]C
barrier: 76.0 ± 0.5 kcal/mol

reactant: CCP(C=O)C(C=O)P(C)O
product: CCP1[C@@H](O)OP(C)[C@@H]1C=O
barrier: 33.4 ± 0.8 kcal/mol

reactant: CCP(C=O)C(C=O)P(C)O
product: C=PC(C=O)P(C=O)CC.O
barrier: 65.8 ± 0.8 kcal/mol

reactant: CCP(C=O)C(C=O)P(C)O
product: CCPC(C=O)P(C)OC=O
barrier: 66.1 ± 0.8 kcal/mol

reactant: CCP(C=O)C(C=O)P(C)O
product: CCP(C=O)(CC=O)=P(C)=O
barrier: 69.2 ± 0.8 kcal/mol

reactant: CCP(C=O)C(C=O)P(C)O
product: CCP(C=O)CC=O.CP=O
barrier: 72.5 ± 0.8 kcal/mol

reactant: CNCC#COC(=N)S
product: CNCC=C=O.N#CS
barrier: 22.0 ± 0.6 kcal/mol

reactant: CNCC#COC(=N)S
product: CNCC#COC(N)=S
barrier: 31.8 ± 0.6 kcal/mol

reactant: O/C=N\CPS.S=C=NCBr
product: O/C=N\CP(S)N(C=S)CBr
barrier: 38.9 ± 0.8 kcal/mol

reactant: O/C=N\CPS.S=C=NCBr
product: OC(NCPS)C(=S)/N=C\Br
barrier: 41.8 ± 0.8 kcal/mol

reactant: O/C=N\CPS.S=C=NCBr
product: OC(/N=C/PS)S/C=N\CBr
barrier: 43.8 ± 0.8 kcal/mol

reactant: O/C=N\CPS.S=C=NCBr
product: O/C=N\CP(S)S/C=N/CBr
barrier: 44.5 ± 0.8 kcal/mol

reactant: C=Cc1ccc(Cl)cc1.[CH2-][S+](C)C
product: C=CC1=C[CH-]C(Cl)=CC1C[S+](C)C
barrier: 23.6 ± 0.9 kcal/mol

reactant: CPC(C)(P)CN
product: C.C/P=C(/P)CN
barrier: 85.3 ± 2.1 kcal/mol

reactant: CPC(C)(P)CN
product: CPC(C)(N)CP
barrier: 92.0 ± 2.1 kcal/mol

reactant: CPC(C)(P)CN
product: C=N.CPC(C)P
barrier: 99.8 ± 0.5 kcal/mol

reactant: C[C@@H](N)[C@@H](O)Br
product: Br.CC(N)C=O
barrier: 33.5 ± 0.4 kcal/mol

reactant: C[C@@H](N)[C@@H](O)Br
product: Br.C/C(N)=C\O
barrier: 45.6 ± 0.5 kcal/mol

reactant: C[C@@H](N)[C@@H](O)Br
product: CC([NH3+])[C]O.[Br-]
barrier: 65.9 ± 0.4 kcal/mol

reactant: C[C@@H](N)[C@@H](O)Br
product: C=CC(O)Br.N
barrier: 75.9 ± 0.4 kcal/mol

reactant: C[C@@H](N)[C@@H](O)Br
product: C/C(N)=C/Br.O
barrier: 85.5 ± 0.4 kcal/mol

reactant: CCC1(C)PNCCN1S
product: CCC1(C)NCC[NH+]=P1.[SH-]
barrier: 49.5 ± 0.7 kcal/mol

reactant: CCC1(C)PNCCN1S
product: CC/C(C)=N\CCNPS
barrier: 50.7 ± 0.8 kcal/mol

reactant: CCC1(C)PNCCN1S
product: CCC(C)(P)N(S)CC=N
barrier: 86.9 ± 2.1 kcal/mol

reactant: CCC1(C)PNCCN1S
product: CCNPC(C)(CC)N=S
barrier: 95.8 ± 0.7 kcal/mol

reactant: CCC1(C)PNCCN1S
product: C=NPC(C)(CC)N(C)S
barrier: 107.3 ± 0.7 kcal/mol

reactant: C=C/C(=C/Cl)C(C)N
product: C[C@@H](N)C1=CC[C@@H]1Cl
barrier: 37.8 ± 0.6 kcal/mol

reactant: C=C/C(=C/Cl)C(C)N
product: CC=C=CCl.CC=N
barrier: 67.3 ± 0.6 kcal/mol

reactant: C=C/C(=C/Cl)C(C)N
product: C=CC(C=C)=CCl.N
barrier: 72.3 ± 0.6 kcal/mol

reactant: C=C/C(=C/Cl)C(C)N
product: C=C[C@@]1(CCl)N[C@@H]1C
barrier: 78.7 ± 0.6 kcal/mol

reactant: C#CC(O)(O)S.ClC1=CCNN1
product: OC(O)(S)/C=C/[NH+]1CC=C(Cl)[N-]1
barrier: 18.7 ± 0.8 kcal/mol

reactant: C#CC(O)(O)S.ClC1=CCNN1
product: C=C(C1CNN=C1Cl)C(O)(O)S
barrier: 25.3 ± 0.8 kcal/mol

reactant: C#CC(O)(O)S.ClC1=CCNN1
product: OC(O)(S)/C=C/C1CNN=C1Cl
barrier: 28.4 ± 0.8 kcal/mol

reactant: CPC1(Br)CC1(C)C
product: C[PH](Br)=C1CC1(C)C
barrier: 45.6 ± 0.6 kcal/mol

reactant: CPC1(Br)CC1(C)C
product: C/P=C(\Br)CC(C)C
barrier: 58.5 ± 2.1 kcal/mol